Isomers by computed energy, kcal/mol (gas phase, no zero-point energy; best shapes found; ±0.7 kcal/mol)

Nc1ccc(C(O)/C=C/C=O)cc1 < Nc1ccc([C@@]2(O)C[C@H]2C=O)cc1 < N=C1C=CC(C(O)/C=C/C=O)=CC1
0.0, 6.6, 29.1

CC1N=CN=C(C=O)O1 < C/C=N/C=N\C(=O)C=O < CC1NC=NC(=C=O)O1 < C[C@@H]1N=CN2C(=O)[C@@H]2O1 < C=CN/C=N\C(O)=C=O < C/C=[NH+]\C=N/C([O-])=C=O < C/C=[NH+]/C=N\C([O-])=C=O < C=COC(=C=O)NC=N
0.0, 7.8, 17.0, 28.1, 37.0, 38.6, 39.3, 39.4